Calculated relative energies of isomers, kcal/mol (gas phase, no zero-point energy; best shapes found)

N[C@@H]1C[C@@](O)(S)CO1  0.0
N/C=C/[C@@H](O)[C@@H](O)S  9.4 ± 0.6
N/C=C/C(O)(S)CO  9.7 ± 0.6
[NH2+]=CCC(O)([S-])CO  36.0 ± 0.6

---

CC(=N)CC#CC([SiH3])S  0.0
C[C@@H]1N[C@@H]1/C=C1/S[C@@H]1[SiH3]  6.9 ± 0.6
CC(N)C=C=C=C([SiH3])S  9.1 ± 0.6
C=CNC=C=CC([SiH3])S  10.7 ± 0.6
C[C@@H]1N[C@@H]1C#C[C@@H]([SiH3])S  17.7 ± 0.6
C[C@H]1[C@@H]2/C(=C\[C@@H]([SiH3])S)N12  29.2 ± 0.6

---

CC(=O)C1C=C(CO)C(=O)O1  0.0
CC(=O)C(C=O)OC#CCO  72.9 ± 2.1
CC(=O)[C@@H]1OC2=C(CO)[C@@H]1O2  144.8 ± 2.1

---

C=C(C#N)C(N)=S  0.0
N=C1C=C1C(N)=S  47.7 ± 0.5
N=C(S)C1=CC1=N  60.4 ± 0.5
N=C([S-])C1=CC1=[NH2+]  61.6 ± 0.5
[NH+]#CC=C=C(N)[S-]  68.3 ± 0.5